Computed reactant, transition state and product (electronic energies, gas phase; from a machine-learned potential, ±0.6 kcal/mol)

C/C(N)=C(\C)C(C)C → CC(=N)C(C)C(C)C ([1,3] hydrogen shift)

23
reactant, positions in Å
C -1.73 0.46 1.93
C -0.74 -0.10 0.95
N -0.50 -1.47 1.20
C -0.19 0.57 -0.08
C -0.48 2.02 -0.37
C 0.79 -0.05 -1.07
C 2.15 -0.37 -0.45
C 0.20 -1.23 -1.85
H -1.28 0.51 2.93
H -2.59 -0.21 1.99
H -2.08 1.45 1.67
H -0.59 -1.70 2.18
H 0.38 -1.81 0.85
H -1.11 2.50 0.37
H 0.46 2.59 -0.40
H -0.95 2.13 -1.34
H 0.98 0.73 -1.81
H 2.56 0.50 0.05
H 2.10 -1.17 0.28
H 2.85 -0.69 -1.22
H -0.70 -0.93 -2.37
H 0.92 -1.59 -2.59
H -0.06 -2.07 -1.20

23
transition state, 64.2 kcal/mol above the reactant
C -0.63 1.18 2.20
C -0.54 0.02 1.27
N -0.43 -1.23 1.66
C -0.64 -0.01 -0.17
C -1.58 0.99 -0.80
C 0.70 -0.08 -0.94
C 1.90 -0.55 -0.13
C 0.56 -0.95 -2.19
H -0.22 0.94 3.17
H -1.69 1.43 2.35
H -0.14 2.06 1.79
H 0.05 -1.45 2.54
H -0.60 -1.47 0.43
H -2.56 1.00 -0.32
H -1.18 2.02 -0.76
H -1.75 0.77 -1.86
H 0.92 0.94 -1.27
H 2.09 0.10 0.73
H 1.76 -1.56 0.24
H 2.79 -0.54 -0.76
H -0.32 -0.67 -2.78
H 1.44 -0.86 -2.83
H 0.45 -1.99 -1.90

23
product, -6.5 kcal/mol relative to the reactant
C -0.19 1.29 1.89
C -0.43 -0.13 1.45
N -0.51 -1.12 2.24
C -0.60 -0.38 -0.03
C -1.84 0.36 -0.55
C 0.67 -0.02 -0.83
C 1.89 -0.71 -0.24
C 0.51 -0.40 -2.30
H -0.04 1.34 2.97
H -1.04 1.92 1.63
H 0.68 1.71 1.40
H -0.39 -0.82 3.21
H -0.77 -1.45 -0.12
H -2.69 0.19 0.12
H -1.66 1.44 -0.61
H -2.12 0.01 -1.54
H 0.81 1.06 -0.77
H 2.07 -0.43 0.79
H 1.76 -1.80 -0.26
H 2.78 -0.47 -0.82
H -0.28 0.16 -2.78
H 1.44 -0.20 -2.84
H 0.29 -1.47 -2.39

Bond lengths, start to saddle to product (Å; atoms in order): N3–H13 1.01, 1.26, 2.40; C4–H13 2.62, 1.58, 1.09


BB(NCOC)C(O)=C=N → BB(N=C)C(O)=C=N.CO (loss of methanol)

20
reactant, positions in Å
B 1.87 1.19 -1.60
B 0.75 0.15 -0.86
N -0.57 0.61 -0.73
C -1.65 0.09 0.08
O -2.14 1.07 0.96
C -1.24 1.33 2.03
C 1.23 -1.22 -0.31
O 2.57 -1.44 -0.01
C 0.42 -2.27 -0.28
N -0.41 -3.17 -0.15
H 1.57 1.86 -2.55
H 2.99 1.34 -1.21
H -0.83 1.46 -1.20
H -2.50 -0.18 -0.54
H -1.30 -0.78 0.62
H -0.29 1.72 1.66
H -1.72 2.07 2.66
H -1.06 0.42 2.61
H 3.01 -0.59 -0.10
H -0.57 -3.73 -0.99

20
transition state, 58.8 kcal/mol above the reactant
B 1.99 1.31 -1.64
B 1.02 0.14 -0.87
N -0.27 0.54 -0.54
C -1.28 -0.18 0.10
O -2.14 1.09 0.48
C -2.02 1.46 1.87
C 1.61 -1.29 -0.62
O 2.92 -1.58 -0.97
C 0.90 -2.26 -0.05
N 0.23 -3.04 0.63
H 1.78 2.48 -1.49
H 2.90 1.06 -2.38
H -1.35 1.56 -0.10
H -1.96 -0.76 -0.51
H -1.06 -0.67 1.05
H -0.97 1.43 2.16
H -2.42 2.46 1.97
H -2.61 0.75 2.45
H 3.20 -0.86 -1.54
H -0.33 -3.69 0.07

20
product, 23.1 kcal/mol relative to the reactant
B 2.15 0.81 -1.33
B 1.36 -0.59 -0.79
N 0.09 -0.46 -0.31
C -1.07 -0.31 0.11
O -2.71 2.20 0.53
C -2.59 2.49 1.91
C 2.03 -2.00 -0.87
O 3.27 -2.17 -1.48
C 1.44 -3.05 -0.34
N 0.90 -3.92 0.34
H 1.86 1.89 -0.92
H 3.02 0.78 -2.15
H -2.40 2.96 0.04
H -1.93 -0.30 -0.56
H -1.27 -0.18 1.17
H -1.55 2.64 2.21
H -3.17 3.38 2.20
H -2.99 1.64 2.45
H 3.45 -1.37 -1.97
H 0.23 -4.50 -0.17

Bond lengths, start to saddle to product (Å; atoms in order): N3–H13 1.01, 1.55, 4.24; C4–O5 1.40, 1.57, 3.03; O5–H13 2.56, 1.08, 0.96